Computed reactions, easiest found (gas phase, electronic energies; products apart; ±0.03 eV)

**CC[C@@]1(Cl)P[C@@H](C)N([SiH3])[C@H]1C**
1. C/C=C1/P[C@@H](C)N([SiH3])[C@H]1C.Cl; energy change 0.76 eV   barrier 2.15 eV
2. C=C[C@@](Cl)(CC)P[C@@H](C)N[SiH3]; energy change 0.76 eV   barrier 3.18 eV
3. CC[C@@]1(Cl)PC(C)=N[C@H]1C.[SiH4]; energy change 1.31 eV   barrier 3.44 eV
4. C/C=N/[C@H](C)P([SiH3])[C@H](Cl)CC; energy change 0.66 eV   barrier 3.78 eV

---

**C/[O+]=C1\CCC[C@@H]2[BH2-][C@H]12**
1. COC1=CBCCCC1; energy change -0.76 eV   barrier 2.08 eV